Partners for N#Cc1ccc(CCl)cc1: lowest computed barriers found (electronic energies, gas phase; relative to the pair in contact; products in contact; ±0.04 eV)

| partner | products | barrier (eV) | reaction energy (eV) |
|---|---|---|---|
| fluoride | N#Cc1ccc(CF)cc1.[Cl-] | 0.10 | -1.00 |
| hydroxide | N#Cc1c[c-]c(CCl)cc1.O | 0.27 | 0.16 |
| methoxide | CO.N#Cc1c[c-]c(CCl)cc1 | 0.29 | 0.24 |
| methanethiolate | CSCc1ccc(C#N)cc1.[Cl-] | 0.14 | -1.35 |
| acetaldehyde enolate | C=CO.N#Cc1ccc([CH-]Cl)cc1 | 0.45 | 0.31 |